Computed activation energies (gas phase, electronic energies; closed-shell steps only)

From C/C(N)=C1/CCC(C)O1

| product | barrier (kcal/mol) |
|---|---|
| CC(=N)[C@H]1CC[C@H](C)O1 | 66.9 ± 0.6 |
| CC(N)=C=CCC(C)O | 90.6 ± 0.6 |

From C/C=C/CCC=N

| product | barrier (kcal/mol) |
|---|---|
| C=CNC(C)C=C | 42.1 ± 0.5 |
| CCC1CCC=N1 | 56.9 ± 0.5 |
| CC1CCC=CN1 | 68.8 ± 0.5 |
| C=C=N.C=CCC | 75.8 ± 0.5 |
| C=C/C=C/C.C=N | 76.8 ± 2.1 |
| C#N.C/C=C/CC | 103.2 ± 0.5 |

From [BH2-]1C[NH2+]1

| product | barrier (kcal/mol) |
|---|---|
| B1CN1.[H][H] | 49.8 ± 0.6 |
| CBN | 51.0 ± 0.2 |
| BNC | 54.9 ± 0.2 |
| [BH-]1=C[NH2+]1.[H][H] | 91.2 ± 0.2 |